Substitution at oxygen, calculated reaction energy (electronic energies, gas phase; relative to separate molecules; products apart, ions in contact; closed-shell steps only; from a machine-learned potential)

reaction energy in eV
- CP(C)C.O=[N+]([O-])OCF → C[P+](C)(C)OCF.O=N[O-]: 0.46 ± 0.09
- CP(C)C.O=[N+]([O-])OCc1ccco1 → C[P+](C)(C)OCc1ccco1.O=N[O-]: -1.86 ± 0.04
- C=P.CP(C)CO[N+](=O)[O-] → C=[PH+]OCP(C)C.O=N[O-]: 0.04 ± 0.09
- O=[N+]([O-])OCOC(F)(F)F.P → FC(F)(F)OCO[PH3+].O=N[O-]: 0.88 ± 0.09
- O=[N+]([O-])OCCl.P → O=N[O-].[PH3+]OCCl: 0.88 ± 0.09
- CC(=O)OCO[N+](=O)[O-].CP(C)C → CC(=O)OCON=O.CP(C)(C)=O: -2.75 ± 0.04
- CO[N+](=O)[O-].P → CON=O.O=[PH3]: -1.65 ± 0.02
- CS.O=[N+]([O-])OCc1ccccc1 → C[SH]=O.O=NOCc1ccccc1: -0.12 ± 0.04
- CO[N+](=O)[O-].NN → CON=O.N[NH2+][O-]: 0.90 ± 0.02
- N.O=C(O)CO[N+](=O)[O-] → O=NOCC(=O)O.[NH3+][O-]: 1.68 ± 0.03
- CO[N+](=O)[O-].N → CO[NH3+].O=N[O-]: 3.20 ± 0.02
- O=[N+]([O-])OC[SiH3].c1c[nH]cn1 → O=NOC[SiH3].[O-][NH+]1C=CN=C1: 2.76 ± 0.03